Calculated barriers (gas phase, no zero-point energy; relative to separate molecules)

C[C@H]1C[SiH2]C[C@@H]1F
1. C=CC(C)C[SiH2]F; barrier 39 ± 1 kcal/mol
2. CC1=CC[SiH2]C1.F; barrier 59 ± 1 kcal/mol
3. CC(C)C(F)C=[SiH2]; barrier 94 ± 1 kcal/mol


CCCOC#CO
1. C=CC.O=C=CO; barrier 33 ± 1 kcal/mol
2. O[C]C1CCCO1; barrier 53 ± 1 kcal/mol


C/N=C/C1=C(O)[Si@H](C)[Si@H](C)O1
1. CN/C=C1/O[Si@@H](C)[Si@@H](C)C1=O; barrier 7 ± 1 kcal/mol


COC1CC(N)=CN1
1. CO.NC1=CN=CC1; barrier 53 ± 1 kcal/mol
2. CN/C=C(/N)CC=O; barrier 69 ± 1 kcal/mol
3. CC(N)(C=N)CC=O; barrier 72 ± 1 kcal/mol
4. COC(C)NC=C=N; barrier 109 ± 1 kcal/mol


FC1(Cl)COC1.NC(=O)/N=C/F
1. N/C(O)=N/[C@H](F)[C@H]1OC[C@@]1(F)Cl; barrier 50 ± 1 kcal/mol
2. N/C1=N/[C@H](F)OC[C@](F)(Cl)CO1; barrier 53 ± 1 kcal/mol
3. N/C1=N/[C@H](F)OC[C@@](F)(Cl)CO1; barrier 55 ± 1 kcal/mol
4. N/C(=N/CF)O[C@H]1OC[C@]1(F)Cl; barrier 68 ± 2 kcal/mol


CC1(O)CP1
1. CC(=O)CP; barrier 36 ± 1 kcal/mol
2. CPC(C)=O; barrier 53 ± 2 kcal/mol
3. C=C(O)CP; barrier 55 ± 1 kcal/mol
4. CC1=PC1.O; barrier 57 ± 1 kcal/mol
5. C=C(C)PO; barrier 69 ± 2 kcal/mol
6. OC1CPC1; barrier 92 ± 2 kcal/mol


CN1OB[C@](C)(C#N)N[C@H]1F
1. CC1(C#N)NC(F)[N+]2(C)O[BH-]12; barrier 15 ± 1 kcal/mol
2. CC1=[NH+]C(F)N(C)O[BH-]1C#N; barrier 25 ± 1 kcal/mol
3. CN1C=NC(C)(C#N)BO1.F; barrier 31 ± 1 kcal/mol


CCCCCCN=S
1. C=CCCC.C=NS; barrier 39 ± 2 kcal/mol
2. CCCCC/C=N/S; barrier 53 ± 2 kcal/mol
3. CCC1CCC[NH+]1[S-]; barrier 56 ± 2 kcal/mol